Computed reactions, easiest found (gas phase, no zero-point energy; reactants and products apart; closed-shell steps only)

C=CN1CC(=N)OC1C

| product | reaction energy (kJ/mol) | barrier (kJ/mol) |
|---|---|---|
| C=COC(=N)C/N=C/C | 53 ± 3 | 236 ± 3 |
| C=CN(CC#N)C(C)O | 20 ± 3 | 292 ± 3 |
| CC=O.N=C1CC=NC1 | 55 ± 3 | 326 ± 3 |
| C=CN(CC=N)C(C)=O | -17 ± 3 | 344 ± 3 |
| C=CN(C=C=N)C(C)O | 137 ± 3 | 361 ± 3 |
| CC1CC=NCC(=N)O1 | 0 ± 3 | 384 ± 9 |

CCC1(Cl)OPNN1F

| product | reaction energy (kJ/mol) | barrier (kJ/mol) |
|---|---|---|
| CCC(Cl)(N=N)OPF | -184 ± 3 | 55 ± 3 |
| CCC1(Cl)[N-][NH+]=PO1.F | -127 ± 3 | 73 ± 3 |
| CCC1(Cl)N=NPO1.F | -128 ± 3 | 88 ± 3 |
| CCC1(Cl)[N-][NH+]=[PH](F)O1 | -26 ± 3 | 89 ± 3 |
| C/C=C(\Cl)N(F)NPO | 44 ± 3 | 250 ± 3 |

ON/C=C1/[C@H](O)[C@H]1S

| product | reaction energy (kJ/mol) | barrier (kJ/mol) |
|---|---|---|
| O/N=C\C1=CC1O.S | 60 ± 2 | 212 ± 3 |
| O/N=C/[C@H]1[C@H](O)[C@H]1S | -99 ± 2 | 213 ± 2 |
| O/C=C(\C=S)CNO | -133 ± 2 | 229 ± 2 |

C[C@H]1C=CCO[C@H]1Cl

| product | reaction energy (kJ/mol) | barrier (kJ/mol) |
|---|---|---|
| C=C/C=C/C.O=CCl | 85 ± 2 | 194 ± 2 |
| C[C@H](Cl)[C@H]1C=CCO1 | 12 ± 2 | 325 ± 2 |
| CC(/C=C\CO)=C/Cl | 67 ± 2 | 334 ± 2 |
| C[C@H]1C[C@H]2CO[C@]21Cl | 99 ± 2 | 363 ± 9 |

N=C=C=CP1CCC1

| product | reaction energy (kJ/mol) | barrier (kJ/mol) |
|---|---|---|
| C#CC=N.C1=PCC1 | 104 ± 2 | 178 ± 2 |
| C=CC/P=C\C=C=N | -43 ± 2 | 206 ± 9 |
| N#C/C=C/P1CCC1 | -154 ± 2 | 305 ± 2 |

BC(C)=C(O)O.O=C(F)C#CCl

| product | reaction energy (kJ/mol) | barrier (kJ/mol) |
|---|---|---|
| CC(B/C(=C/Cl)C(=O)F)=C(O)O | -248 ± 4 | 58 ± 4 |
| CC(BOC(F)=C=CCl)=C(O)O | -187 ± 4 | 93 ± 4 |
| CC(BC#CCl)=C(O)O.O=CF | -90 ± 4 | 159 ± 4 |

C=CC(O)(OCC=O)SC

| product | reaction energy (kJ/mol) | barrier (kJ/mol) |
|---|---|---|
| C=CC(=O)OCC=O.CS | -21 ± 3 | 140 ± 3 |
| C/C=C(\O)OCC=O.C=S | 101 ± 3 | 171 ± 3 |
| C/C=C(\O)SC.O=CC=O | 42 ± 3 | 172 ± 3 |
| C=CC(=O)SC.O=CCO | -16 ± 3 | 176 ± 3 |
| C=C[C@]1(SC)OC[C@H](O)O1 | -39 ± 3 | 184 ± 3 |
| C=C.CSC(=O)OCC=O | -18 ± 3 | 322 ± 3 |

C=C(S)COC.ClCC=C1NN1

| product | reaction energy (kJ/mol) | barrier (kJ/mol) |
|---|---|---|
| COC[C@](C)(S)[C@@H](CCl)C1=NN1 | -111 ± 4 | 120 ± 4 |
| COCC(S)CN1N/C1=C\CCl | -84 ± 4 | 289 ± 4 |